[3,3] sigmatropic shift, calculated (electronic energies, gas phase; closed-shell steps only; ±3 kJ/mol)

(barrier, reaction energy; kJ/mol)
C=C(C)CC(OC)C(=O)Cl → C=C(C)CO/C(Cl)=C\OC: 222, 127
C=C(S)C(C)N=C=NC → C/C=C(\S)CN(C)C#N: 135, -19
CC(=S)/C(=C\S)N(C#N)N=S → CC(=C=CS)SN=C=NN=S: 239, 165
C=C=C=COC(=O)Cl → C#CC(=C)OC(=O)Cl: 158, -30
O=C(O)C1CC=NC1 → C=NC1CC=C(O)O1: 285, 147
O=NCC(=O)C1=CC1 → C=NOC1CC1=C=O: 118, -82
C=C=CSC(=S)N(C)C → C#CCSC(=S)N(C)C: 125, 4
C=COC(Cl)C(C)=O → C/C(=C\Cl)OCC=O: 202, 19
C=C=C(C)OC(=O)P → CC#CCOC(=O)P: 178, -9
C=C=CN1CC=NC(F)(F)O1 → C=CN1C(=C)C=NOC1(F)F: 214, -94